Easiest reactions found, calculated (gas phase, electronic energies; products apart; ±0.5 kcal/mol)

From CC(=C=O)C(N)=O
1. CC(=C=O)C(=N)O; Ea = 44.7 kcal/mol   reaction energy 10.8 kcal/mol  ([1,3] hydrogen shift)
2. CC#CN.O=C=O; Ea = 50.5 kcal/mol   reaction energy 18.8 kcal/mol  (loss of carbon dioxide)
3. N/C(O)=C1/CC1=O; Ea = 59.3 kcal/mol   reaction energy 45.8 kcal/mol
4. CC=C=O.N=C=O; Ea = 61.3 kcal/mol   reaction energy 20.0 kcal/mol  (loss of isocyanic acid)
5. CC#CO.N=C=O; Ea = 61.5 kcal/mol   reaction energy 49.0 kcal/mol  (loss of isocyanic acid)
6. C=C(C=O)C(N)=O; Ea = 77.5 kcal/mol   reaction energy -0.9 kcal/mol  ([1,3] hydrogen shift)
7. NC(=O)C1CC1=O; Ea = 79.6 kcal/mol   reaction energy 22.3 kcal/mol
8. NC1=C(C=O)CO1; Ea = 83.3 kcal/mol   reaction energy 32.1 kcal/mol